Easiest calculated reactions found for CCC=O, by partner (electronic energies, gas phase; relative to separate molecules; from a machine-learned potential)

| partner | products | barrier (kcal/mol) | reaction energy (kcal/mol) |
|---|---|---|---|
| hydroxyborane | CCCOBO | 11.2 ± 0.4 | -53.4 ± 0.4 |
| pyrrole | CC[C@@H]1O[C@H]2C=C[C@@H]1N2 | 29.9 ± 0.6 | 12.5 ± 0.6 |
| 1-methoxybutadiene | CC[C@@H]1OCC=C[C@@H]1OC | 33.7 ± 0.4 | -17.8 ± 0.4 |
| silane | CCCO[SiH3] | 34.6 ± 0.4 | -40.4 ± 0.3 |
| N,N-dimethylvinylamine | C/C=C/OC(C)N(C)C | 35.0 ± 0.7 | -7.7 ± 0.6 |